Lowest calculated barriers found (gas phase, no zero-point energy; relative to separate molecules; from a machine-learned potential, ±0.8 kcal/mol)

reactant: C/C=C/N(C)P.OC(=S)CBr
product: CCC(SC(=O)CBr)N(C)P
reaction energy: -23.1 kcal/mol
barrier: 6.1 kcal/mol

reactant: C/C=C/N(C)P.OC(=S)CBr
product: CC(CN(C)P)SC(=O)CBr
reaction energy: -23.0 kcal/mol
barrier: 29.7 kcal/mol